Computed activation energies (gas phase, no zero-point energy; relative to separate molecules; closed-shell steps only; from a machine-learned potential)

**C=C1CCN1O.N=CN=C(O)O**

| product | barrier (kJ/mol) |
|---|---|
| ON1CCC12CC(O)(O)N=CN2 | 144 ± 4 |
| CC1(C(O)(O)N=C=N)CCN1O | 275 ± 4 |

**F/C=N\CF**

| product | barrier (kJ/mol) |
|---|---|
| F.[C-]#[N+]CF | 231 ± 1 |
| C#[N+][CH-]F.F | 307 ± 2 |

**C=NCC(F)(F)F**

| product | barrier (kJ/mol) |
|---|---|
| C=[NH+][CH-]C(F)(F)F | 301 ± 2 |
| C=NC=C(F)F.F | 311 ± 2 |
| F.FC1(F)C=NC1 | 430 ± 2 |
| C=NC(F)(F)CF | 436 ± 2 |